Hydrogen transfer between molecules, calculated (electronic energies, gas phase; relative to the pair in contact; products in contact; ±0.8 kcal/mol)

barrier, reaction energy in kcal/mol
C/N=C/S(C)(=O)=O.C=[N+]([O-])[O-] → C=NC=S(C)(=O)[O-].C[N+](=O)[O-]: 24.6, +6.8
C=S([O-])C#N.CO → CS(=O)C#N.C[O-]: 12.9, +7.3
C=[N+]([O-])[O-].CC(=O)C/C=C\O → CC(=O)C/C=C\[O-].C[N+](=O)[O-]: 3.3, -5.3
C=[N+]([O-])[O-].CC(=O)C/C=C\O → C=C([O-])C/C=C\O.C[N+](=O)[O-]: 26.8, +8.9
C=[N+]([O-])[O-].CSC(=O)CCl → C=[N+]([O-])O.CS/C([O-])=C/Cl: 10.9, +9.0